Computed reactions and their energies (electronic energies, gas phase; relative to the pair in contact; products in contact; from a machine-learned potential)

Start: C#CCCOOC.[O-]O
→ OO.[CH-]=C=CCOOC: reaction energy -18 ± 2 kJ/mol  (hydrogen transfer between molecules)
→ C#CCCOC[O-].OO: reaction energy -338 ± 2 kJ/mol
→ COOCC/[C-]=C\OO: reaction energy 23 ± 2 kJ/mol  (addition)
→ C#CCCO.C=O.[O-]O: reaction energy -283 ± 2 kJ/mol  (loss of formaldehyde)
→ C#CCC=O.CO.[O-]O: reaction energy -298 ± 2 kJ/mol  (loss of methanol)
→ C#CCCOO.CO[O-]: reaction energy -5 ± 2 kJ/mol  (substitution at carbon)
Start: COOC.[O-]O
→ COC[O-].OO: reaction energy -343 ± 1 kJ/mol
→ C=O.C[O-].OO: reaction energy -287 ± 1 kJ/mol  (loss of formaldehyde)
→ C=O.CO.[O-]O: reaction energy -280 ± 1 kJ/mol  (loss of formaldehyde)
Start: C#CCOOC.[OH-]
→ C#CC([O-])OC.O: reaction energy -342 ± 1 kJ/mol
→ C#CCOC[O-].O: reaction energy -356 ± 1 kJ/mol
→ [CH-]=C(O)COOC: reaction energy -24 ± 1 kJ/mol  (addition)
Start: COOCc1ccc(C(F)(F)F)cc1.[OH-]
→ COOCc1[c-]cc(C(F)(F)F)cc1.O: reaction energy 30 ± 4 kJ/mol  (hydrogen transfer between molecules)
→ O.[O-]COCc1ccc(C(F)(F)F)cc1: reaction energy -337 ± 4 kJ/mol
→ C=O.O.[O-]Cc1ccc(C(F)(F)F)cc1: reaction energy -299 ± 4 kJ/mol  (loss of water)